Computed barriers and reaction energies (electronic energies, gas phase; products apart; closed-shell steps only; from a machine-learned potential, ±3 kJ/mol)

CNCC(C)(C)[N:3](C)[CH2:2][CH3:1] → CNCC(C)(C)[NH:3]C.[CH2:1]=[CH2:2] (loss of ethylene): broken C1–H4, C2–N3; formed N3–H4; ΔE 77 kJ/mol; activation energy 284 kJ/mol